Calculated reaction energies (gas phase, electronic energies; reactants and products apart; closed-shell steps only)

Reactions of CC1=C(N)C2(C1)NO2
1. CC1=C(N)C(=O)NC1; energy change -90.9 ± 0.6 kcal/mol
2. C=C(C)/C(N)=C1\NO1; energy change +7.8 ± 0.6 kcal/mol
3. C=C1CC(NO)=C1N; energy change -3.4 ± 0.6 kcal/mol
4. C=C1CC(ON)=C1N; energy change +0.4 ± 0.6 kcal/mol

Reactions of C/C=C(/N)N=C=N
1. CC1C(=N)N=C1N; energy change -2.2 ± 0.5 kcal/mol
2. C/C=C(/[NH3+])N=C=[N-]; energy change +22.3 ± 0.5 kcal/mol
3. C=C/C(N)=N\[C]N; energy change +23.1 ± 0.5 kcal/mol
4. CC=C=N.N=C=N; energy change +26.2 ± 0.5 kcal/mol

Reactions of CO[C@@](O)(OCN)[C@@H](O)Cl
1. CO.NCOC(=O)C(O)Cl; energy change +0.7 ± 0.7 kcal/mol
2. COC(O)(C=O)OCN.Cl; energy change +14.6 ± 0.7 kcal/mol
3. C=N.COC(O)(O)C(O)Cl; energy change +16.7 ± 0.7 kcal/mol
4. COC(Cl)(OCN)C(O)O; energy change +5.0 ± 0.7 kcal/mol

Reactions of FCOOBr
1. O=CF.OBr; energy change -59.2 ± 0.4 kcal/mol
2. FOCOBr; energy change +22.1 ± 0.3 kcal/mol

Reactions of COC(C)(Cl)/C(C)=C/SC
1. C=O.CSC/C(C)=C(/C)Cl; energy change +14.4 ± 0.7 kcal/mol
2. CO[C@@](C)(Cl)[C@]1(C)S[C@H]1C; energy change -3.7 ± 0.7 kcal/mol
3. C.C=C(C=S)C(C)(Cl)OC; energy change +21.8 ± 0.7 kcal/mol
4. C=C(Cl)/C(C)=C/SC.CO; energy change +19.1 ± 0.7 kcal/mol

Reactions of CCNC(C)(C)NO
1. CCN=C(C)C.NO; energy change +15.4 ± 0.6 kcal/mol
2. C.CCN/C(C)=N/O; energy change +0.1 ± 0.6 kcal/mol
3. C.CCN/C(C)=N\O; energy change -2.1 ± 0.6 kcal/mol

Reactions of C[C@@H](F)[C@](C)(S)/C=C\N
1. C[C@@H](F)[C@](C)(S)CC=N; energy change +1.7 ± 0.6 kcal/mol

Reactions of C=C=CC(O)=S.CC(O)=C=CBr
1. C=C(/C=C(/O)S)/C(=C/Br)C(C)=O; energy change -44.0 ± 0.8 kcal/mol
2. C=C(/C=C(/O)[S-])/C(=C/Br)C(C)=[OH+]; energy change -12.9 ± 2.2 kcal/mol
3. C=C=CC(O)(S)/C(=C\Br)C(C)=O; energy change -23.3 ± 0.8 kcal/mol
4. CC(=O)/C(=C\Br)C/C=C\C(O)=S; energy change -57.6 ± 0.8 kcal/mol
5. C=CC(C(O)=S)/C(=C\Br)C(C)=O; energy change -56.5 ± 0.8 kcal/mol

Reactions of N=C=C1C(=O)CC(F)=C1S
1. N#CC1=C(O)CC(F)=C1S; energy change -12.0 ± 0.7 kcal/mol
2. [NH2+]=C=C1C(=O)CC(F)=C1[S-]; energy change +35.8 ± 2.1 kcal/mol
3. N#CC1=C([O-])CC(F)=C1[SH2+]; energy change +43.4 ± 0.8 kcal/mol
4. N=CC1=C(S)C(F)=CC1=O; energy change -6.4 ± 0.7 kcal/mol

Reactions of N=C1CC=CN1.O/C=C\CBr
1. N=C1CC[C@@H]([C@@H](C=O)CBr)N1; energy change -29.3 ± 0.8 kcal/mol
2. N=C1CCC(O/C=C\CBr)N1; energy change -17.9 ± 0.8 kcal/mol
3. OCC(CBr)NC1=NC=CC1; energy change -20.8 ± 0.8 kcal/mol
4. O=C[C@@H](CBr)N[C@@H]1CC=CN1; energy change -8.9 ± 0.8 kcal/mol

Reactions of BrC12CC1=N2
1. [C-]#[N+]C(=C)Br; energy change -45.0 ± 0.3 kcal/mol
2. C=[C-][N+]#CBr; energy change -8.1 ± 0.3 kcal/mol

Reactions of C1CN=NC1.O=C=C1SC1Cl
1. O=C([C@@H]1S[C@H]1Cl)N1CCC=N1; energy change -59.2 ± 0.8 kcal/mol
2. O=C(C1=C(Cl)S1)N1CCCN1; energy change -11.8 ± 0.8 kcal/mol